[1,2] hydrogen shift, calculated barrier and reaction energy (gas phase, electronic energies; closed-shell steps only; from a machine-learned potential)

(barrier, reaction energy; kcal/mol)
- NC#CS → [NH2+]=C=C[S-]: 40.9 ± 0.3, 9.0 ± 0.3
- CC1CC=NP1 → CC1CC=[NH+][P-]1: 54.5 ± 0.5, 16.4 ± 0.4
- CCC/C(=N/O)SC → CCC/C(=[NH+]/[O-])SC: 55.3 ± 0.6, 9.9 ± 0.6
- ClC1=CNN=CC1 → ClC1=C[N-][NH+]=CC1: 61.6 ± 0.5, 16.8 ± 0.5
- CC[C@@H]1C=NN[C@]12CNC2=O → CC[C@@H]1C=[NH+][N-][C@]12CNC2=O: 65.2 ± 0.8, 22.9 ± 0.8
- ClC1=CNN=CC1 → ClC1=CNN[C]C1: 80.1 ± 0.5, 42.8 ± 0.5